Calculated reactions (gas phase, no zero-point energy; relative to separate molecules; closed-shell steps only; machine-learned potential)

{"reactant": "B/C=C/N=C/C", "reactions_kcal_mol": [{"product": "B[C@H]1C=N[C@@H]1C", "barrier": 38.2, "error": 0.4, "type": "ring closure (ring of 4)"}, {"product": "B=CC/N=C/C", "barrier": 45.1, "error": 0.4, "type": "[1,3] hydrogen shift"}, {"product": "C/C=N/C1BC1", "barrier": 51.8, "error": 0.4}, {"product": "B/C=C/NC=C", "barrier": 67.1, "error": 0.4, "type": "[1,3] hydrogen shift"}]}

* * *

{"reactant": "CC1CCBO1.O=C=CSC=S", "reactions_kcal_mol": [{"product": "CC1CCB(O/C=C/SC=S)O1", "barrier": 18.3, "error": 0.9, "type": "addition"}, {"product": "C[C@H]1OBC[C@@H]1[C@H](C=O)SC=S", "barrier": 51.5, "error": 2.2, "type": "addition"}, {"product": "C[C@]1([C@H](S)SC=C=O)CCBO1", "barrier": 56.4, "error": 0.8, "type": "addition"}, {"product": "C[C@H]1OBC[C@@H]1C(=O)CSC=S", "barrier": 61.5, "error": 0.8, "type": "addition"}]}

* * *

{"reactant": "CC1(C=O)CN1.N=CC(N)C=O", "reactions_kcal_mol": [{"product": "C[C@]1([C@H](O)/N=C/[C@@H](N)C=O)CN1", "barrier": 31.0, "error": 0.8, "type": "addition"}]}

* * *

{"reactant": "C[C@H]1C(=O)[C@H]1Br.O=C(O)OCO", "reactions_kcal_mol": [{"product": "CC1C(Br)=C1OC(O)(O)OCO", "barrier": 43.2, "error": 0.9, "type": "addition"}]}

* * *

{"reactant": "C#CO[C@]1(C)SNO[C@H]1C#C", "reactions_kcal_mol": [{"product": "C#CC1ONSC1=C.C=C=O", "barrier": 30.7, "error": 0.8, "type": "loss of ketene"}, {"product": "C#CC1=C(C)SNO1.C=C=O", "barrier": 32.1, "error": 0.8, "type": "loss of ketene"}, {"product": "C#CC1ON=S2C(=C)OC12C", "barrier": 43.8, "error": 2.1}]}

* * *

{"reactant": "FC1=COCN1.NC1=CN1S", "reactions_kcal_mol": [{"product": "N[C@]1([C@@H]2OCN=C2F)CN1S", "barrier": 11.9, "error": 0.8, "type": "addition"}, {"product": "N=C1[C@H]([C@H]2OCN[C@@H]2F)N1S", "barrier": 28.6, "error": 0.8, "type": "addition"}]}

* * *

{"reactant": "O=C(Cl)NO", "reactions_kcal_mol": [{"product": "Cl.O=C=NO", "barrier": 40.8, "error": 0.3, "type": "loss of hydrogen chloride"}, {"product": "O/N=C(/O)Cl", "barrier": 50.7, "error": 0.3, "type": "[1,3] hydrogen shift"}, {"product": "O=C(O)NCl", "barrier": 59.4, "error": 0.5}, {"product": "OC1(Cl)NO1", "barrier": 77.2, "error": 2.0}, {"product": "N=C=O.OCl", "barrier": 82.1, "error": 2.1, "type": "loss of isocyanic acid"}, {"product": "N=O.O[C]Cl", "barrier": 84.3, "error": 0.4}]}

* * *

{"reactant": "N#Cc1ccc(C#[N+][O-])cc1", "reactions_kcal_mol": [{"product": "N#Cc1ccc(N2[C]O2)cc1", "barrier": 75.5, "error": 0.8}, {"product": "N#CC1=CC2ON=C=C2C=C1", "barrier": 79.5, "error": 2.1, "type": "ring closure (ring of 5)"}, {"product": "N#CC1=CC2=C(C=C1)C/2=N/O", "barrier": 81.6, "error": 0.8}]}